Loss of ammonia, calculated (gas phase, no zero-point energy; products apart; closed-shell steps only; machine-learned potential)

(barrier, reaction energy; kJ/mol)
CC(C)N(N)/C=C(\N)F>>CC(C)/N=C/C(=N)F.N  128 ± 3  -92 ± 3
CC/C(CCS)=C(\N)O>>CCC(=C=O)CCS.N  161 ± 3  62 ± 3
N[C@H](O)[C@@H](O)F>>N.O=CC(O)F  171 ± 2  73 ± 2
C=C[C@H](NC)[C@H](N)O>>C=CC(C=O)NC.N  173 ± 2  53 ± 2
N[C@H]1[C@H]2NO[C@@H]12>>N.c1cnoc1  210 ± 2  -225 ± 2
CC1(Br)CCN(N)C1>>CC1(Br)CC=NC1.N  268 ± 9  -59 ± 2
CN(N)CN(C)CNC=O>>C=NCN(C)CNC=O.N  280 ± 9  -36 ± 3
C=C(NC#N)C(N)ON>>C=C(NC#N)C(N)=O.N  286 ± 3  -205 ± 3
C[C@]1(Br)C[C@@H](N)C1=N>>CC1(Br)C=CC1=N.N  291 ± 2  79 ± 2
CC[C@](C)(N)C1=C[C@]1(C)O>>C=C(CC)C1=CC1(C)O.N  301 ± 3  59 ± 3
CCC(N)C#C/C(N)=N/C>>CCC(N)=C=C=C=NC.N  306 ± 3  144 ± 3
CC(N)C(F)(F)N(C)C#CCl>>C=CC(F)(F)N(C)C#CCl.N  313 ± 3  87 ± 3
C=N[C@H](N)[C@H](C)CC>>C=N/C=C(\C)CC.N  331 ± 2  51 ± 2